Easiest reactions found, calculated (electronic energies, gas phase; reactants and products apart; closed-shell steps only; machine-learned potential)

Reactions of BN1C[SiH2]C1C(C)=S
  BN1C=C(C)S[SiH2]C1   activation energy 79 ± 2 kJ/mol; ΔE -146 ± 2 kJ/mol
  BN1C[SiH2]/C1=C(/C)S   activation energy 198 ± 2 kJ/mol; ΔE +6 ± 2 kJ/mol
  B=NC[SiH2]/C=C(/C)S   activation energy 200 ± 3 kJ/mol; ΔE -23 ± 2 kJ/mol
  B=NC[SiH2]CC(C)=S   activation energy 214 ± 9 kJ/mol; ΔE -41 ± 2 kJ/mol
  CC1=C[SiH2]CNBS1   activation energy 218 ± 3 kJ/mol; ΔE -185 ± 2 kJ/mol
  CC(=S)C1NBC[SiH2]1   activation energy 280 ± 9 kJ/mol; ΔE -160 ± 2 kJ/mol

Reactions of C=C(C)O/C(=C\C)C(=C)C
  C=C(C)OC1=C(C)CC1C   activation energy 188 ± 2 kJ/mol; ΔE +39 ± 2 kJ/mol
  CC=C=C(C)CCC(C)=O   activation energy 209 ± 2 kJ/mol; ΔE -14 ± 2 kJ/mol
  C=CC.C=CC(=O)C(=C)C   activation energy 288 ± 2 kJ/mol; ΔE +51 ± 2 kJ/mol

Reactions of C=C(CO)NN.CN1C=C(C(=O)Br)O1
  CN1CC(C/C(=C/O)NN)(C(=O)Br)O1   activation energy 135 ± 4 kJ/mol; ΔE -109 ± 4 kJ/mol
  C=C(COC(O)(Br)C1=CN(C)O1)NN   activation energy 188 ± 4 kJ/mol; ΔE -3 ± 4 kJ/mol

Reactions of COCC(=S)Cl.N/C=C\C(=O)O
  CO/C=C(\S)Cl.N/C=C\C(=O)O   activation energy 117 ± 4 kJ/mol; ΔE +12 ± 4 kJ/mol
  CO/C=C(/Cl)SC(CN)C(=O)O   activation energy 171 ± 4 kJ/mol; ΔE -16 ± 4 kJ/mol
  COC[C@@]1(Cl)SOC(O)=C[C@@H]1N   activation energy 185 ± 4 kJ/mol; ΔE +71 ± 4 kJ/mol

Reactions of C/C=C(/C)C#CC(=O)F
  C=CC(C)=C=CC(=O)F   activation energy 197 ± 3 kJ/mol; ΔE -14 ± 3 kJ/mol
  C/C=C1/CC1=C=C(O)F   activation energy 363 ± 3 kJ/mol; ΔE +226 ± 3 kJ/mol

Reactions of CCC(=O)ONC
  C=N.CCC(=O)O   activation energy 184 ± 2 kJ/mol; ΔE -83 ± 2 kJ/mol
  CCC1(O)ON1C   activation energy 285 ± 2 kJ/mol; ΔE +86 ± 2 kJ/mol
  C/C=C(\O)ONC   activation energy 332 ± 2 kJ/mol; ΔE +103 ± 2 kJ/mol
  CC=C=O.CNO   activation energy 341 ± 2 kJ/mol; ΔE +171 ± 2 kJ/mol